Computed reactions, easiest found (gas phase, electronic energies; reactants and products apart; from a machine-learned potential)

C[SiH2]C1=C=CNCS1
  C#CC(=S)[SiH2]C.C=N   barrier 35.0 ± 0.6 kcal/mol, ΔE = 22.2 ± 0.6 kcal/mol
  C[SiH2]C=C=CNC=S   barrier 49.8 ± 0.6 kcal/mol, ΔE = -18.1 ± 0.6 kcal/mol

---

CC1(/C=N/S)CCC1
  CC1(/C=[NH+]/[S-])CCC1   barrier 48.8 ± 0.6 kcal/mol, ΔE = 6.0 ± 0.6 kcal/mol

---

BCNC(C)CC
  CCC1CBCN1.[H][H]   barrier 27.1 ± 0.5 kcal/mol, ΔE = 8.1 ± 0.5 kcal/mol
  C[C@@H]1BCN[C@@H]1C.[H][H]   barrier 28.9 ± 0.5 kcal/mol, ΔE = 10.1 ± 0.5 kcal/mol
  BC(C)(CC)NC   barrier 68.0 ± 0.5 kcal/mol, ΔE = 3.9 ± 0.5 kcal/mol
  BCN.C=CCC   barrier 71.3 ± 0.5 kcal/mol, ΔE = 22.2 ± 0.5 kcal/mol

---

CC=C=C(N)N
  C/C=C/C(=N)N   barrier 39.4 ± 0.4 kcal/mol, ΔE = -26.2 ± 0.4 kcal/mol
  C/C=C\C(=N)N   barrier 43.0 ± 0.4 kcal/mol, ΔE = -23.6 ± 0.4 kcal/mol
  CC=C=C([NH-])[NH3+]   barrier 54.9 ± 0.4 kcal/mol, ΔE = 42.4 ± 0.5 kcal/mol
  CC1[C-]=C(N)[NH2+]1   barrier 62.4 ± 0.4 kcal/mol, ΔE = 57.4 ± 0.4 kcal/mol
  CC#CC(=N)N.[H][H]   barrier 63.0 ± 0.4 kcal/mol, ΔE = 21.3 ± 0.4 kcal/mol
  C.C#CC(=N)N   barrier 74.0 ± 0.5 kcal/mol, ΔE = 14.2 ± 0.4 kcal/mol
  CC#CC(N)N   barrier 81.0 ± 0.4 kcal/mol, ΔE = 4.1 ± 0.4 kcal/mol

---

CCC1N=CC=NN1
  CC/C=N/C=C\N=N   barrier 30.8 ± 0.6 kcal/mol, ΔE = 22.2 ± 0.6 kcal/mol
  CC/C=N\C=C/N=N   barrier 33.1 ± 0.6 kcal/mol, ΔE = 23.3 ± 0.6 kcal/mol
  CC[C-]1N=CCN=[NH+]1   barrier 37.4 ± 0.6 kcal/mol, ΔE = 12.1 ± 0.6 kcal/mol
  CCC1N=NC=CN1   barrier 51.9 ± 0.6 kcal/mol, ΔE = 5.5 ± 0.6 kcal/mol
  CCC1=NC=CNN1   barrier 53.1 ± 0.6 kcal/mol, ΔE = 4.9 ± 0.6 kcal/mol
  C1=NCC=NN1.C=C   barrier 60.0 ± 0.6 kcal/mol, ΔE = 24.5 ± 0.6 kcal/mol

---

NCOC#CP(O)Cl
  C=N.O=C=CP(O)Cl   barrier 14.8 ± 0.6 kcal/mol, ΔE = -9.7 ± 0.6 kcal/mol
  NCC(=C=O)P(O)Cl   barrier 26.4 ± 0.6 kcal/mol, ΔE = -33.0 ± 0.6 kcal/mol
  C=N.OC#CP(O)Cl   barrier 30.4 ± 0.6 kcal/mol, ΔE = 22.4 ± 0.6 kcal/mol
  NCOC(Cl)=C=PO   barrier 41.5 ± 0.6 kcal/mol, ΔE = 10.9 ± 0.6 kcal/mol
  C#COCN.O=PCl   barrier 48.5 ± 0.6 kcal/mol, ΔE = 17.8 ± 0.6 kcal/mol

---

C[Si](CF)(CCN)N=O
  C[Si]1(CF)CCNN1O   barrier 32.8 ± 2.1 kcal/mol, ΔE = -11.9 ± 2.1 kcal/mol
  C=C[Si](C)(CF)N=O.N   barrier 58.8 ± 2.1 kcal/mol, ΔE = 17.3 ± 2.1 kcal/mol
  C[Si](CF)(CC=N)N=O.[H][H]   barrier 102.8 ± 2.1 kcal/mol, ΔE = 30.3 ± 2.1 kcal/mol

---

CN=C=NSC.OC1=C2OC12
  CN=C=NSC.O=C1[C@H]2O[C@@H]12   barrier 18.9 ± 0.8 kcal/mol, ΔE = -29.6 ± 0.8 kcal/mol